Isomers, calculated energies in kJ/mol (gas phase, no zero-point energy; best shapes found; machine-learned potential)

C=NC1=C(Br)C=CC(=O)CS1  0
C/N=C1\SCC(=O)C=C=C1Br  83 ± 3
CN=C=C(Br)/C=C/C(=O)C=S  103 ± 3
C/N=C1\SC=C(O)C=C=C1Br  128 ± 3
C=NC12SCC(=O)CC1=C2Br  151 ± 3
C/N=C1\SCC(O)=C=C=C1Br  210 ± 3

C=CC(OC)C(=O)CC  0
C=CC(OC)C(=C)OC  87 ± 2
CO[C@@H]1[C@@H]2CC[C@]12OC  148 ± 2